Isomers by computed energy, kcal/mol (electronic energies, gas phase; best shapes found; ±0.6 kcal/mol)

C[C@H]1SC=C[C@H]1O < O[C@H]1CC[C@H]1C=S < C=CC(O)/C=C\S < C[C@H]1[C@@H](O)[C@H]1C=S
0, 23, 24, 26

---

[SiH3]/C=C/CN=C=S < [SiH3]/C=C\CN=C=S < C=CC([SiH3])SC#N < [SiH3][C@H]1C[C@@H]1N=C=S
0, 2, 5, 6

---

C[C@H]1C=C[C@@H](C(F)F)O1 < C/C=C\C=C(/O)C(F)F < C=C/C=C\C(O)C(F)F < OC/C=C\C=C\C(F)F < OC/C=C\C=C/C(F)F < O[C@H](C(F)F)[C@H]1C=CC1 < C=CC[C@H]1O[C@@H]1C(F)F < C/C=C\[C@H]1[C@H](O)C1(F)F
0, 6, 11, 12, 15, 20, 25, 29

---

C=CC(SC#N)c1ccc(C#N)cc1 < C=C/C=C1/C=CC(C#N)=CC1N=C=S < C=C/C=C1\C=CC(C#N)=CC1N=C=S
0, 22, 23